[1,4] hydrogen shift, calculated (gas phase, no zero-point energy; closed-shell steps only; from a machine-learned potential)

barrier, reaction energy in kcal/mol
C=C=C=NCC(=O)SCO → C=CC#[N+]/C=C(\[O-])SCO: 49.7 ± 0.8, -4.9 ± 0.7
N=C([O-])CS → NC(=O)C[S-]: 1.1 ± 0.3, -14.2 ± 0.3
C=C=NCCOC → CC#[N+][CH-]COC: 65.4 ± 0.5, 19.5 ± 0.5
C=C1C(Cl)CN1C → CC1=[N+](C)[CH-]C1Cl: 78.2 ± 0.6, 37.6 ± 0.5
C=C(OC(Cl)Br)C(Br)=C(C)C → CC(C)=C(Br)[C-](C)/[O+]=C(\Cl)Br: 55.2 ± 0.8, 45.3 ± 2.1
C=C(SN)N(C)C(C)S → CC(=S=N)N(C)C(C)S: 42.9 ± 0.6, 18.9 ± 0.6